Computed reactant, transition state and product (electronic energies, gas phase; from a machine-learned potential, ±2 kJ/mol)

COCC(N)(S)SC → COCC([NH3+])([S-])SC ([1,3] hydrogen shift)

Start (Å)
C 0.51 -0.97 -2.39
O 0.73 -0.67 -1.03
C -0.12 0.35 -0.58
C 0.29 0.74 0.83
N 1.66 1.20 0.80
S -0.80 2.05 1.45
S 0.15 -0.65 2.02
C -1.50 -1.31 1.69
H 0.71 -0.10 -3.02
H -0.52 -1.30 -2.56
H 1.19 -1.77 -2.66
H -0.02 1.24 -1.21
H -1.17 0.03 -0.60
H 2.25 0.44 0.48
H 1.96 1.49 1.72
H -0.59 2.90 0.43
H -1.53 -1.80 0.72
H -1.69 -2.05 2.46
H -2.25 -0.53 1.75

Saddle point (Å), 124 kJ/mol above the start
C 0.90 -1.17 -2.40
O 1.02 -0.58 -1.13
C -0.13 0.18 -0.80
C -0.01 0.64 0.64
N 1.31 1.35 0.78
S -1.09 2.07 0.97
S -0.04 -0.74 1.82
C -1.82 -0.91 2.05
H 0.77 -0.41 -3.18
H 0.06 -1.86 -2.44
H 1.82 -1.72 -2.59
H -0.20 1.06 -1.45
H -1.04 -0.41 -0.90
H 1.99 1.05 0.08
H 1.68 1.22 1.72
H 0.55 2.39 0.78
H -2.30 -1.24 1.13
H -1.95 -1.66 2.82
H -2.24 0.04 2.38

Product (Å), 61 kJ/mol from the start
C 1.30 -1.07 -2.48
O 1.05 -0.51 -1.20
C -0.23 0.09 -1.13
C -0.49 0.49 0.31
N 0.79 1.28 0.72
S -1.84 1.58 0.51
S -0.41 -1.05 1.31
C -1.54 -0.69 2.66
H 1.25 -0.31 -3.26
H 0.57 -1.85 -2.70
H 2.30 -1.51 -2.45
H -0.27 0.99 -1.77
H -1.01 -0.60 -1.44
H 1.63 0.74 0.49
H 0.72 1.47 1.71
H 0.77 2.17 0.22
H -2.49 -0.35 2.26
H -1.66 -1.63 3.19
H -1.15 0.06 3.34

Changing bonds at start, saddle and product (Å; atoms numbered as listed): S6–H16 1.34, 1.67, 2.69; N5–H16 2.84, 1.29, 1.02